Computed reactions and barriers (gas phase, electronic energies; reactants and products apart; ±0.7 kcal/mol)

reactant: C[S:2][C:1](=O)Cc1ccncc1.[NH3:3]
product: C[SH:2].O=[C:1](Cc1ccncc1)[NH2:3]
bonds: broken C1-S2, N3-H4; formed C1-N3, S2-H4
reaction energy: -2 kcal/mol
barrier: 35 kcal/mol

reactant: CS[C:1](Cc1ccncc1)=[O:2].[NH3:3]
product: CS[C:1](Cc1ccncc1)([OH:2])[NH2:3]
bonds: broken N3-H4; formed C1-N3, O2-H4
reaction energy: 0 kcal/mol
barrier: 37 kcal/mol

reactant: CSC(=O)C[c:1]1ccnc[cH:2]1.[NH3:3]
product: CSC(=O)C[C:1]1([NH2:3])C=CN=C[CH2:2]1
bonds: broken N3-H4; formed C1-N3, C2-H4
reaction energy: 16 kcal/mol
barrier: 66 kcal/mol

reactant: CS[C:2](=O)[CH2:1]c1ccncc1.[NH3:3]
product: CS[C:2](=O)[NH2:3].c1cc([CH3:1])ccn1
bonds: broken C1-C2, N3-H4; formed C1-H4, C2-N3
reaction energy: -6 kcal/mol
barrier: 68 kcal/mol

reactant: CSC(=O)C[c:1]1ccnc[cH:2]1.[NH3:3]
product: CSC(=O)C[C@H:1]1C=CN=C[C@@H:2]1[NH2:3]
bonds: broken N3-H4; formed C1-H4, C2-N3
reaction energy: 19 kcal/mol
barrier: 70 kcal/mol

reactant: CSC(=O)Cc1ccn[cH:1][cH:2]1.[NH3:3]
product: CSC(=O)CC1=CC=N[CH2:1][CH:2]1[NH2:3]
bonds: broken N3-H4; formed C1-H4, C2-N3
reaction energy: 17 kcal/mol
barrier: 73 kcal/mol

reactant: C[Si](C)(C)CC(=[O:1])[O:2][O:3][CH3:4]
product: C[Si](C)(C)CC([OH:1])=[O:2].[O:3]=[CH2:4]
bonds: broken O2-O3, C4-H5; formed O1-H5
reaction energy: -49 kcal/mol
barrier: 37 kcal/mol

reactant: COOC([CH2:1][Si:3](C)(C)C)=[O:2]
product: COOC(=[CH2:1])[O:2][Si:3](C)(C)C
bonds: broken C1-Si3; formed O2-Si3
reaction energy: 2 kcal/mol
barrier: 39 kcal/mol

reactant: CO[O:3][C:2](=O)[CH2:1][Si](C)(C)C
product: CO[OH:3].C[Si](C)(C)[CH:1]=[C:2]=O
bonds: broken C1-H4, C2-O3; formed O3-H4
reaction energy: 32 kcal/mol
barrier: 67 kcal/mol

reactant: COOC([CH2:1][Si](C)(C)C)=[O:2]
product: COO/C(=[CH:1]/[Si](C)(C)C)[OH:2]
bonds: broken C1-H3; formed O2-H3
reaction energy: 23 kcal/mol
barrier: 69 kcal/mol

reactant: CSC(=O)C[C:1]#[N:2].F[B:3](F)[F:4]
product: CSC(=O)C/[C:1](=[N:2]/[B:3](F)F)[F:4]
bonds: broken B3-F4; formed C1-F4, N2-B3
reaction energy: 12 kcal/mol
barrier: 34 kcal/mol

reactant: CS[C:2]([CH2:1]C#[N:4])=[O:3].F[B:5](F)F
product: C/[S+]=[C:2](\[O:3][B-:5](F)(F)F)[N:4]=C=[CH2:1]
bonds: broken C1-C2; formed C2-N4, O3-B5
reaction energy: 16 kcal/mol
barrier: 72 kcal/mol

reactant: C[S:2][C:1](=O)CCF.[SH2:3]
product: C[SH:2].O=[C:1](CCF)[SH:3]
bonds: broken C1-S2, S3-H4; formed C1-S3, S2-H4
reaction energy: 6 kcal/mol
barrier: 40 kcal/mol

reactant: CS[C:1](CCF)=[O:2].[SH2:3]
product: CS[C:1](CCF)([OH:2])[SH:3]
bonds: broken S3-H4; formed C1-S3, O2-H4
reaction energy: 2 kcal/mol
barrier: 40 kcal/mol

reactant: CSC(=O)C[CH2:1][F:2].[SH2:3]
product: CSC(=O)C[CH2:1][SH:3].[FH:2]
bonds: broken C1-F2, S3-H4; formed C1-S3, F2-H4
reaction energy: -9 kcal/mol
barrier: 64 kcal/mol

reactant: CS[C:2](=O)[CH2:1]CF.[SH2:3]
product: CS[C:2](=O)[SH:3].FC[CH3:1]
bonds: broken C1-C2, S3-H4; formed C1-H4, C2-S3
reaction energy: 0 kcal/mol
barrier: 77 kcal/mol